Isomers, calculated energies in kcal/mol (gas phase, no zero-point energy; best shapes found; from a machine-learned potential)

C=CCC(=O)/C=C/CCC < C[C@H]1CC(=O)[C@H]1C1CCC1 < C=CCC(=O)CC1CCC1 < C=CC/C(O)=C/C1CCC1
0.0, 6.7 ± 0.4, 7.2 ± 0.4, 15.6 ± 0.4

CCC1CSCSC1 < CCCC1CSCS1 < C=C(CCC)SCS < CCC/C=C/SCS < [CH2-][S+]1SCC1CCC
0.0, 0.3 ± 0.6, 18.8 ± 0.6, 19.5 ± 0.6, 43.9 ± 0.6

C/C=C1/CCC(F)O1 < C=C1O[C@H](F)C[C@H]1C < C=C1O[C@H](F)C[C@@H]1C < C=CC(=C)OC(C)F
0.0, 0.1 ± 0.6, 0.8 ± 0.6, 17.1 ± 0.6

CC(=O)/C=C(/O)CC1CO1 < O=C/C=C\[C@@H](O)C[C@@H]1CO1 < O/C(=C/[C@H]1CO1)C[C@@H]1CO1
0.0, 12.3 ± 0.4, 32.0 ± 0.4

COC1BC(=O)CC1=O < B[C@]12CC(=O)[C@@]1(OC)O2 < [BH2-]=C1CC(=O)C(=O)[O+]1C
0.0, 33.8 ± 0.6, 41.6 ± 0.6

CC#CCC(=O)CCO < CC#CC/C(O)=C/CO < C/C=C1\CC1(O)/C=C\O
0.0, 9.3 ± 0.4, 21.8 ± 0.4

CC(=O)CCC(=O)O < C/C(O)=C/CC(=O)O < CC(=O)C1CC1(O)O
0.0, 9.1 ± 0.3, 35.0 ± 0.3

Cc1ccc(/C=C(\O)CN)cc1 < CC1=CC/C(=C\C(=O)CN)C=C1 < CC1=C[C@H]2[C@@H](C=C1)[C@@H]2C(=O)CN
0.0, 20.1 ± 0.8, 25.9 ± 0.8

CC(=O)CC(N)=O < C/C(O)=C\C(N)=O < C=C(O)CC(N)=O < NC1CC(=O)CO1 < C=C(O)CC(=N)O < C=C(O)/C=C(\N)O < NC1(O)CC(=O)C1
0.0, 8.8 ± 0.5, 10.2 ± 0.5, 22.3 ± 0.5, 24.2 ± 0.5, 30.3 ± 0.5, 32.0 ± 0.5

C[C@H]1S[C@@]1(C)CBr < C/C(S)=C(/C)CBr < C=C(C)C(C)SBr < C=C(CBr)C(C)S < C=CC(C)(S)CBr < C[C@@H]1C[C@]1(C)SBr
0.0, 4.1 ± 0.5, 5.2 ± 0.5, 7.9 ± 0.5, 8.7 ± 0.5, 10.3 ± 0.5